Calculated reaction energies (gas phase, electronic energies; products apart)

Reactant: C/C(=C/N)N1CCOC=N1
Product: C/C(C=N)=N\CCOC=N
Reaction energy: -10.8 ± 0.7 kcal/mol

Reactant: C/C(=C/N)N1CCOC=N1
Product: C=C.CC(=C/N)/N=N/C=O
Reaction energy: 20.8 ± 0.7 kcal/mol

Reactant: C/C(=C/N)N1CCOC=N1
Product: C/C(C=N)=N/CCOC=N
Reaction energy: -7.3 ± 0.7 kcal/mol

Reactant: C/C(=C/N)N1CCOC=N1
Product: C=CN(/N=C\O)/C(C)=C\N
Reaction energy: 8.2 ± 0.7 kcal/mol

Reactant: C/C(=C/N)N1CCOC=N1
Product: CC1(C=N)N2CCOCN21
Reaction energy: 29.6 ± 0.7 kcal/mol

Reactant: C/C(=C/N)N1CCOC=N1
Product: CC([C]N)N1CCOC=N1
Reaction energy: 33.5 ± 0.7 kcal/mol

Reactant: C/C(=C/N)N1CCOC=N1
Product: C=CO/C=N\N=C(\C)CN
Reaction energy: 16.5 ± 0.7 kcal/mol

---

Reactant: O=C=C=NC(=S)C1=CC1
Product: N#CC(=O)C1CC1=C=S
Reaction energy: -55.5 ± 0.6 kcal/mol

Reactant: O=C=C=NC(=S)C1=CC1
Product: [O+]#CC1=NC([S-])=C2CC12
Reaction energy: -12.5 ± 2.1 kcal/mol

---

Reactant: C#C/C(P)=C\C
Product: C=C=C(P)C=C
Reaction energy: 0.8 ± 0.4 kcal/mol

Reactant: C#C/C(P)=C\C
Product: C=C1P/C1=C/C
Reaction energy: 1.8 ± 0.4 kcal/mol

Reactant: C#C/C(P)=C\C
Product: C#CC(=P)CC
Reaction energy: 0.1 ± 0.4 kcal/mol